Computed reactions and their energies (electronic energies, gas phase; products apart; ±0.5 kcal/mol)

O=C(Br)C1=CN1
* N=CC(Br)=C=O, reaction energy -46 kcal/mol
* Br.O=C=C1C=N1, reaction energy 15 kcal/mol